Calculated reactions and barriers (electronic energies, gas phase)

reactant: C/C(C#[CH:1])=N/[CH:2](C)C
product: CC(=C=[CH2:1])N=[C:2](C)C
bonds: broken C2–H3; formed C1–H3
barrier: 170 ± 2 kJ/mol
reaction energy: -7 ± 2 kJ/mol

reactant: C/C(C#[CH:1])=[N:2]/C(C)[CH3:3]
product: CC(=C=[CH2:1])[N:2]1C(C)[CH2:3]1
bonds: broken C3–H4; formed C1–H4, N2–C3
barrier: 281 ± 9 kJ/mol
reaction energy: 73 ± 2 kJ/mol

reactant: C/C(C#[CH:1])=N/[CH:2](C)[CH3:3]
product: CC(=C=[CH:1][CH3:3])/N=[CH:2]/C
bonds: broken C2–C3; formed C1–C3
barrier: 306 ± 2 kJ/mol
reaction energy: -2 ± 2 kJ/mol

reactant: C/C(C#[CH:1])=N/[CH:2](C)[CH3:3]
product: CC(=C=[CH:1][CH3:3])/N=[CH:2]\C
bonds: broken C2–C3; formed C1–C3
barrier: 323 ± 2 kJ/mol
reaction energy: 8 ± 2 kJ/mol